Lowest calculated barriers found (electronic energies, gas phase)

From CC(=O)C([O-])CC=O
1. C=C([O-])[C@@H]1C[C@H](O)O1; barrier 21.1 ± 0.3 kcal/mol   reaction energy 4.3 ± 0.4 kcal/mol
2. CC(=O)C(O)/C=C/[O-]; barrier 24.6 ± 0.3 kcal/mol   reaction energy -6.7 ± 0.3 kcal/mol  ([1,3] hydrogen shift)
3. C/C(O)=C(\[O-])CC=O; barrier 51.3 ± 2.0 kcal/mol   reaction energy 1.8 ± 0.3 kcal/mol  ([1,3] hydrogen shift)
4. CC(O)(C=O)/C=C/[O-]; barrier 56.2 ± 0.4 kcal/mol   reaction energy -3.1 ± 0.3 kcal/mol